Calculated reaction energies (gas phase, no zero-point energy; products apart; ±3 kJ/mol)

reactant: CC[Si@@]12C[C@@H]1C[NH:1][C@H:2]2[OH:3]
product: CC[Si@@]12C[C@@H]1C[N:1]=[CH:2]2.[OH2:3]
bonds: broken N1-H4, C2-O3; formed O3-H4
reaction energy: 28 kJ/mol

reactant: CC[Si@@]12C[C@@H:1]1[CH2:2][NH:3][C@H]2O
product: CC[Si]1(C(O)[N:3]=[CH2:2])C[CH2:1]1
bonds: broken C1-C2, N3-H4; formed C1-H4
reaction energy: 42 kJ/mol